Lowest calculated barriers found (gas phase, electronic energies; reactants and products apart; from a machine-learned potential)

reaction, barrier, reaction energy (kJ/mol)
CC/C=C\C=C\OC>>CC[C@@H]1C=C[C@@H]1OC,182 ± 2,60 ± 1
CC/C=C\C=C\OC>>COC/C=C\C1CC1,286 ± 8,63 ± 1
CC/C=C\C=C\OC>>C=C/C=C\C(C)OC,297 ± 1,12 ± 1
CC/C=C\C=C\OC>>CO/C=C/CC1CC1,377 ± 8,47 ± 1
CC/C=C\C=C\OC>>COC1CC=CCC1,418 ± 1,-62 ± 1
C=CC(S)C=S.O/C=N/O>>O=CN(O)CCC(S)C=S,128 ± 3,-125 ± 3
C=CC(S)C=S.O/C=N/O>>O=N[C@@H](O)CC[C@H](S)C=S,153 ± 3,-35 ± 3
C=CC(S)C=S.O/C=N/O>>O=N[C@@H](O)CC[C@@H](S)C=S,155 ± 3,-42 ± 3
C=CC(S)C=S.O/C=N/O>>C[C@H]([C@H](O)N=O)[C@@H](S)C=S,171 ± 3,-41 ± 3
CC(OC=C1CC1)OCN>>C=COCN.O=CC1CC1,181 ± 3,-6 ± 3
CC(OC=C1CC1)OCN>>CC(OCN)C1(C=O)CC1,240 ± 3,-109 ± 3